Easiest reactions found, calculated (gas phase, no zero-point energy; products apart; machine-learned potential)

reactant: O=N/C(=N\O)C(F)(CO)N[SiH3]
product: F.O=NC(=N\O)/C(CO)=N\[SiH3]
barrier: 192 ± 9 kJ/mol
reaction energy: 61 ± 9 kJ/mol

reactant: O=N/C(=N\O)C(F)(CO)N[SiH3]
product: OCC1(F)N[SiH2]N(O)/C1=N\O
barrier: 201 ± 3 kJ/mol
reaction energy: -209 ± 3 kJ/mol

reactant: O=N/C(=N\O)C(F)(CO)N[SiH3]
product: C=O.O=N/C(NO)=C(\F)N[SiH3]
barrier: 208 ± 9 kJ/mol
reaction energy: 76 ± 9 kJ/mol

reactant: O=N/C(=N\O)C(F)(CO)N[SiH3]
product: OCC1(F)N[SiH2]ON=C1NO
barrier: 259 ± 3 kJ/mol
reaction energy: -236 ± 3 kJ/mol

reactant: O=N/C(=N\O)C(F)(CO)N[SiH3]
product: O=N[C@@]1(NO)OC[C@]1(F)N[SiH3]
barrier: 297 ± 9 kJ/mol
reaction energy: 43 ± 9 kJ/mol